Easiest reactions found, calculated (electronic energies, gas phase; products apart; closed-shell steps only)

# C=C(Cl)[C@@H](S)[C@H]1C[C@@H]1O
1. C[C@]1(Cl)S[C@H]1[C@H]1C[C@@H]1O; barrier 228 ± 3 kJ/mol, ΔE = -20 ± 3 kJ/mol
2. C=C(Cl)[C@@H](S)[C@@H](C)C=O; barrier 306 ± 3 kJ/mol, ΔE = -73 ± 3 kJ/mol

# C/C(S)=C/[C@@H]1CO[C@H]2C[C@@H]12
1. CC(=S)/C=C/COC1CC1; barrier 223 ± 3 kJ/mol, ΔE = +49 ± 3 kJ/mol
2. CC(=S)C[C@@H]1CO[C@H]2C[C@@H]12; barrier 225 ± 3 kJ/mol, ΔE = -8 ± 3 kJ/mol
3. CO[C@H]1C[C@H]1/C=C/C(C)=S; barrier 239 ± 3 kJ/mol, ΔE = +37 ± 3 kJ/mol
4. C=C1CC(/C=C(/C)S)CO1; barrier 277 ± 3 kJ/mol, ΔE = -62 ± 3 kJ/mol
5. C=C1COCC1/C=C(/C)S; barrier 287 ± 3 kJ/mol, ΔE = -34 ± 3 kJ/mol

# FC(S)/C=C1/CCNC1
1. F.S=C/C=C1/CCNC1; barrier 180 ± 3 kJ/mol, ΔE = +22 ± 3 kJ/mol
2. C=NCC/C=C/C(F)S; barrier 464 ± 3 kJ/mol, ΔE = +53 ± 3 kJ/mol

# COC1OCC=CC1(C)C
1. C=CC=C(C)C.COC=O; barrier 222 ± 2 kJ/mol, ΔE = +33 ± 2 kJ/mol
2. C.COC1OC=CC=C1C; barrier 334 ± 2 kJ/mol, ΔE = +55 ± 2 kJ/mol

# NCNOC1=CCCOC1
1. NC(N)OC1=CCCOC1; barrier 251 ± 3 kJ/mol, ΔE = -176 ± 3 kJ/mol
2. C=C/C=C(\CO)ONCN; barrier 334 ± 3 kJ/mol, ΔE = +37 ± 3 kJ/mol

# C=COCN1CSC(C)C1
1. C=C=O.CC1CN(C)CS1; barrier 226 ± 3 kJ/mol, ΔE = +28 ± 3 kJ/mol
2. C=COCN(/C=C/C)CS; barrier 319 ± 3 kJ/mol, ΔE = +57 ± 3 kJ/mol
3. C=COC[NH+]1CS[C-](C)C1; barrier 334 ± 3 kJ/mol, ΔE = +297 ± 3 kJ/mol
4. C[C@@H]1CN2CO[C@H](C)[C@H]2S1; barrier 357 ± 3 kJ/mol, ΔE = -80 ± 3 kJ/mol
5. C=NCC(C)SCCC=O; barrier 378 ± 9 kJ/mol, ΔE = -11 ± 3 kJ/mol
6. CC12CCOCN(CS1)C2; barrier 416 ± 3 kJ/mol, ΔE = -78 ± 3 kJ/mol